Computed reactions and barriers (gas phase, no zero-point energy; products apart; ±0.5 kcal/mol)

COc1ccc([CH:1]([OH:2])[CH2:3]C=[O:4])cc1>>C(=[CH2:3])[OH:4].COc1ccc([CH:1]=[O:2])cc1
broken C1–C3, O2–H5; formed O4–H5
barrier 36 kcal/mol; energy change 20 kcal/mol

COc1ccc([CH:1]([OH:2])[CH2:3]C=O)cc1>>COc1ccc(/[CH:1]=[CH:3]\C=O)cc1.[OH2:2]
broken C1–O2, C3–H4; formed O2–H4
barrier 65 kcal/mol; energy change 14 kcal/mol

COc1cc[c:3]([CH:1](CC=O)[OH:2])cc1>>COc1cc[cH:3]cc1.O=CC[CH:1]=[O:2]
broken C1–C3, O2–H4; formed C3–H4
barrier 86 kcal/mol; energy change 19 kcal/mol

COc1c[cH:3]c(C(O)C[CH:1]=O)c[cH:2]1>>COC1=C[CH2:3]C2=C[C@@H:2]1[C:1](=O)C[C@H]2O
broken C1–H4; formed C1–C2, C3–H4
barrier 91 kcal/mol; energy change 60 kcal/mol

O=CCC(O)c1cc[c:1]([O:2][CH3:3])cc1>>O=CCC(O)c1cc[cH:1]cc1.[O:2]=[CH2:3]
broken C1–O2, C3–H4; formed C1–H4
barrier 111 kcal/mol; energy change 14 kcal/mol